Loss of isocyanic acid: 10 computed examples (electronic energies, gas phase; products apart; closed-shell steps only; ±3 kJ/mol)

reaction energy in kJ/mol
C=CC(S/C=C/S)C(N)=O → C/C=C\S/C=C/S.N=C=O: +56
C=C(C(N)=O)/C(C)=C/C → C=C=C(C)CC.N=C=O: +120
O=C=NC1CCCCC1 → C1=CCCCC1.N=C=O: +81
C=CC(N)S/C=C/C(N)=O → C=CSC(N)C=C.N=C=O: +78
C=CC(S/C=C\C(N)=O)C(F)(F)F → C=CSC(C=C)C(F)(F)F.N=C=O: +82
C[C@@H](N)[C@@]1(C)C[C@]1(C)N=C=O → CC1=C[C@]1(C)[C@@H](C)N.N=C=O: +168
NC(=O)C(Cl)(Cl)CF → FCC(Cl)Cl.N=C=O: +58
C=CC(S/C=C/C(N)=O)C(N)=O → C=CCS/C=C/C(N)=O.N=C=O: +58
NC(=O)CC(=O)Oc1ccccc1 → CC(=O)Oc1ccccc1.N=C=O: +65
C=CC(S/C=C/c1cccs1)C(N)=O → C=CCS/C=C/c1cccs1.N=C=O: +64